Addition, calculated (electronic energies, gas phase; relative to separate molecules; closed-shell steps only)

(barrier, reaction energy; kcal/mol)
- C#COCCS.CCNCS → CCNCSC[C]OCCS: 34 ± 1, 1 ± 1
- C/N=N/C(C)=N.C=C1PC1O → CC(=N)NN(C)CC1=[PH]=C1O: 40 ± 1, -15 ± 1
- C=C1CC1F.NNC(=S)Cl → C[C@@]1(NNC(=S)Cl)C[C@H]1F: 54 ± 1, -34 ± 1
- OCCCCS.S=NC1(Cl)CS1 → OCCCCSSNC1(Cl)CS1: 12 ± 1, -46 ± 1
- N=C=C(O)CS.O=CC1CNO1 → N=C(C(=O)CS)[C@@H](O)[C@@H]1CNO1: 10 ± 1, -45 ± 1
- BC(=C)C(C)F.ClCSCCl → B[C@@H](C[C@H](Cl)SCCl)[C@H](C)F: 68 ± 1, -19 ± 1
- C/C(F)=C(/N)Cl.CSSC#CBr → C=C(F)C(N)(Cl)/C(=C/Br)SSC: 32 ± 1, -42 ± 1
- CC1(C#N)CC1.O=C1CC1CBr → CC1(C(=N)OC2=CC2CBr)CC1: 44 ± 1, 13 ± 1
- C/N=C\CC=S.CC/C=N/CN → CCC(/N=C\N)SCC/C=N\C: 19 ± 1, -32 ± 1
- CCC1(O)CO1.NCSC#CCl → CCC1(O/C(=C/Cl)SCN)CO1: 47 ± 1, -31 ± 1
- CN/C(C)=N/O.NOC1(Cl)CS1 → C[NH2+][C@@](C)([N-]O)NO[C@]1(Cl)CS1: 50 ± 1, 40 ± 1
- C=C/N=C\Cl.N#CC1CNO1 → CC(N=C=C1CNO1)/N=C\Cl: 40 ± 1, 8 ± 1
- CSC(N)C=N.N=C1[C-]=[NH+]C1=O → CS[C@@H](N)/C=N\[C@H]1NC(=O)C1=N: 20 ± 1, -58 ± 1
- C=C(CO)CF.CC(=O)N(C)N → CC(=O)N(C)NCC(CO)CF: 78 ± 1, -20 ± 1
- C=c1onc(C)c1=C.CP(C)C(=O)F → Cc1noc(C)c1CCP(C)C(=O)F: 46 ± 1, -39 ± 1
- C=C(Cl)CCl.C=C(O)C1C=C1 → O=C(CCC(Cl)CCl)C1C=C1: 29 ± 1, -38 ± 1
- C=CC(=O)SO.Oc1ncc[nH]1 → O=C(CCn1ccnc1O)SO: 56 ± 1, -21 ± 1
- C=C(S)C(C)=N.O=CC(=O)O → CC(=N)C(=S)CC(O)C(=O)O: 20 ± 1, -22 ± 1
- CPCl.O=C(O)C12[CH-][S+]1O2 → CP(Cl)C(O)(O)C12[CH-][S+]1O2: 60 ± 2, -1 ± 1
- C=C(S)C(C)=N.O=CC(=O)O → C=C(SC(O)C(=O)O)C(C)=N: 37 ± 1, -19 ± 1
- CCC1(C)NO1.O=CCC(O)=S → CC[C@@]1(C)ON1[C@@H](O)CC(O)=S: 37 ± 1, -16 ± 1
- BrC/C=C/CBr.OC[C@@H]1C[C@H]1F → F[C@@H]1C[C@H]1CO[C@@H](CBr)CCBr: 52 ± 1, -18 ± 1
- C#C/C(CC)=N/N1OO1.SC1CN=CO1 → C=C(/C(CC)=N/N1OO1)[C@@H]1N=C[C@H](S)O1: 35 ± 1, -37 ± 1
- C#COCCS.CCNCS → CCN(CS)C[C]OCCS: 60 ± 2, 4 ± 1
- C=C=C(F)C=N.CSN=C=C=S → C=C(C(=S)[C]/N=[S+]/C)/C(F)=C\[NH-]: 16 ± 2, -23 ± 2